Calculated reactions, lowest barriers found (gas phase, electronic energies; products apart)

# O=C=C1COC=C(F)C1
* C=C1CC(F)(C=O)C1=O, barrier 40.6 ± 0.6 kcal/mol   ΔE +2.1 ± 0.6 kcal/mol
* C=C(F)C=O.C=C=C=O, barrier 52.3 ± 0.6 kcal/mol   ΔE +40.7 ± 0.7 kcal/mol
* O=CC1=CC(F)=COC1, barrier 65.6 ± 0.7 kcal/mol   ΔE -6.6 ± 0.6 kcal/mol
* FC1=COCC=C1.[C-]#[O+], barrier 71.0 ± 0.6 kcal/mol   ΔE -0.5 ± 0.7 kcal/mol
* O=C=C1COC=C1CF, barrier 103.2 ± 0.6 kcal/mol   ΔE +1.4 ± 0.6 kcal/mol

# CCOC(C)/C(N)=N\C
* CCOC(C)C(=N)NC, barrier 44.9 ± 0.6 kcal/mol   ΔE -3.3 ± 0.6 kcal/mol

# S=C1C[C@@H]2O[C@@H]2[SiH2]S1
* S=CC[C@@H]1O[C@@H]1[SiH]=S, barrier 48.2 ± 0.6 kcal/mol   ΔE +15.4 ± 0.6 kcal/mol
* OC1C=CC(=S)S[SiH2]1, barrier 55.5 ± 0.6 kcal/mol   ΔE -12.7 ± 0.6 kcal/mol
* O=C1C[SiH2]SC(=S)C1, barrier 56.3 ± 2.1 kcal/mol   ΔE -30.1 ± 0.6 kcal/mol
* S=C=C[C@@H]1O[C@@H]1[SiH2]S, barrier 58.5 ± 0.6 kcal/mol   ΔE +22.3 ± 0.6 kcal/mol

# CCSN/C(OC)=C(\C)O
* CC=S.COC(=N)C(C)O, barrier 28.1 ± 0.7 kcal/mol   ΔE -0.2 ± 0.7 kcal/mol
* CCSN=C=C(C)O.CO, barrier 65.0 ± 0.7 kcal/mol   ΔE +29.2 ± 0.7 kcal/mol